Loss of acetylene: 7 computed examples (gas phase, no zero-point energy; products apart; closed-shell steps only)

(reaction energy, barrier; kcal/mol)
- C#CC(C)(N)C(C)(F)F → C#C.CC(=N)C(C)(F)F: +20.2 ± 0.6, 79.0 ± 0.6
- C=CSNC(C#CC)C=C → C#C.C=CSNC=C=CC: +37.6 ± 0.7, 70.2 ± 0.7
- C=CN1CS[SiH](C)OC1=C=O → C#C.C[SiH]1OC(C=O)=NCS1: +11.4 ± 0.8, 63.5 ± 0.8
- C=CC(O)([SiH3])C(=C)C → C#C.CC(C)=C(O)[SiH3]: +34.0 ± 0.6, 66.1 ± 0.6
- C#CC(O)(SC)C(OC)OC → C#C.COC(OC)C(=O)SC: +5.5 ± 0.8, 69.3 ± 0.8
- C=C=C(S)C=C → C#C.CC#CS: +40.7 ± 0.4, 74.5 ± 0.5
- C=CC1C=CC=C1 → C#C.C1=CCC=C1: +37.9 ± 0.3, 73.0 ± 0.3